Isomers, calculated energies in kJ/mol (electronic energies, gas phase; best shapes found)

isomer,energy
OCN/C=C1/CCS1,0
OC/N=C/C1CCS1,3 ± 2
OCN/C=C\CC=S,9 ± 2

isomer,energy
CSCOC(=S)CC#N,0
CCSOC(=S)CC#N,37 ± 3
CSCOC(=S)C1C=N1,164 ± 3

isomer,energy
C=NCC(=O)CCl,0
Cl/C=C1\CNCO1,1 ± 2
C=NC/C(O)=C\Cl,31 ± 2

isomer,energy
CC1OCCP1C,0
C=CP(C)C(C)O,47 ± 2
C=CP(C)(O)=CC,61 ± 2
C[C@H]1O[C@@H](C)P1C,64 ± 2

isomer,energy
COC1CC(C)=CS1,0
COC(=S)C=C(C)C,6 ± 2
COC1=CC(C)CS1,8 ± 2
C=C(C)CC(=S)OC,18 ± 2
C=C1CSC(OC)C1,19 ± 2
C=C(C)/C=C(/S)OC,79 ± 2

isomer,energy
O=C(O)CCC(=S)OCBr,0
O=C1CCC(OCBr)SO1,103 ± 3
OC1(O)CC=C(OCBr)S1,104 ± 3
OC(O)=CCC(=S)OCBr,104 ± 3
OC1=CCC(S)(OCBr)O1,121 ± 3
C=C(O)OSC(=C)OCBr,262 ± 3

isomer,energy
N=CC1(CBr)[SiH2]S1,0
N=C/C(=C\Br)S[SiH3],19 ± 2
[SiH3]/[NH+]=C/C([S-])=C\Br,71 ± 2
Br[CH-]C1=C[NH2+][SiH2]S1,107 ± 2

isomer,energy
CC(=O)CC(=S)OCC(=O)O,0
CC(=O)CC1(S)OCC(=O)O1,3 ± 3
CC(=O)/C=C(\S)OCC(=O)O,31 ± 3
C=C(O)CC(=S)OCC(=O)O,35 ± 3
CC(=O)/C=C1\OCC(O)(O)S1,63 ± 3
CC(=O)CC1OCC(=O)OS1,91 ± 3
C=C(O)OSC(=O)CC(C)=O,112 ± 3
CC(=O)CC([S-])/[O+]=C\C(=O)O,261 ± 9

isomer,energy
CC[Si](C)(C)OC(C)=S,0
CC1(C)OC[Si](C)(C)S1,69 ± 3
CC(=O)SC[Si](C)(C)C,69 ± 3
CC(=S)OC[Si](C)(C)C,142 ± 3
C=C(S)OC[Si](C)(C)C,215 ± 3

isomer,energy
CSC(=O)CCCl,0
COC(=S)CCCl,57 ± 2
CO/C(S)=C\CCl,130 ± 2